Computed reactions, easiest found (gas phase, electronic energies; relative to separate molecules; ±4 kJ/mol)

reaction, barrier, reaction energy (kJ/mol)
FC/C=N\C=S.NC(P)NCO>>NC(NCO)PS/C=N/CCF  154  -163